Calculated reactions and barriers (gas phase, electronic energies; products apart; machine-learned potential)

C[N:2](C#[CH:1])[CH2:3][CH3:4] → C[N:2]=C=[CH2:1].[CH2:3]=[CH2:4] (loss of ethylene): broken N2–C3, C4–H5; formed C1–H5; activation energy 207 ± 2 kJ/mol, ΔE 28 ± 2 kJ/mol

C#C[N:1](C)[CH2:2][CH3:3] → C#C[NH:1]C.[CH2:2]=[CH2:3] (loss of ethylene): broken N1–C2, C3–H4; formed N1–H4; activation energy 324 ± 2 kJ/mol, ΔE 95 ± 2 kJ/mol

CN(C[CH3:3])[C:2]#[CH:1] → CN1C[CH2:3][C:2]1=[CH2:1] (rearrangement): broken C3–H4; formed C1–H4, C2–C3; activation energy 357 ± 9 kJ/mol, ΔE -71 ± 2 kJ/mol